[1,3] shift of a group, calculated reaction energy and barrier (electronic energies, gas phase; closed-shell steps only; machine-learned potential)

(reaction energy, barrier; kJ/mol)
CC(=S)N1CN1 → CC1=NCNS1: -170 ± 2, 137 ± 9
C/C(=C(\F)Cl)C1(C)CC1 → CC1=C(C)C(F)(Cl)CC1: -143 ± 3, 264 ± 3
CS(=O)(=O)CC=N → C=S(C)(=O)OC=N: 197 ± 2, 314 ± 2
N=C(O)CB(O)O → C=C(O)NB(O)O: -31 ± 2, 191 ± 2
C=CC(C)(F)CCF → C/C(=C\CF)CCF: 20 ± 2, 266 ± 2
C=C[C@@]1(N=C)S[C@H]1C#N → C=CC1=NCSC1C#N: -92 ± 3, 124 ± 3